Calculated reactions (gas phase, electronic energies; relative to separate molecules; ±4 kJ/mol)

# C=CC=C.CS/C=C\N(C)C
1. CS[C@@H]1CC=CC[C@@H]1N(C)C; barrier 106 kJ/mol

---

# C=CC=C.CN(C)/C=C/C=O
1. C=C[C@@H]1COC=C[C@@H]1N(C)C; barrier 130 kJ/mol
2. C=C[C@@H]1COC=C[C@H]1N(C)C; barrier 134 kJ/mol
3. C/C=C\C/C(=C\C=O)N(C)C; barrier 184 kJ/mol

---

# C=CC=C.CN(C)/C=C/P(C)C
1. CN(C)[C@@H]1CC=CC[C@H]1P(C)C; barrier 114 kJ/mol
2. C=C=CCC(CP(C)C)N(C)C; barrier 219 kJ/mol
3. CN(C)C/C=C\C/C=C/P(C)C; barrier 237 kJ/mol
4. C=CCCCP(C)/C=C/N(C)C; barrier 366 kJ/mol
5. C=CC(C)CN(C)/C=C/P(C)C; barrier 369 kJ/mol

---

# C=C/C=C/N(C)C.C=CC=C
1. C=C[C@@H]1CCC=C[C@@H]1N(C)C; barrier 81 kJ/mol

---

# C=C/C=C/OC.CN(C)/C=C/CCl
1. CO[C@@H]1C=CC[C@@H](N(C)C)[C@@H]1CCl; barrier 126 kJ/mol

---

# C=C/C=C/OC.C=CN(C)C
1. CO[C@@H]1C=CCC[C@H]1N(C)C; barrier 118 kJ/mol

---

# C=CC(=C)OC.CN(C)/C=C/Cl
1. COC1=CC[C@@H](Cl)[C@H](N(C)C)C1; barrier 96 kJ/mol

---

# C=CC(=C)OC.CN(C)/C=C/O
1. C=C[C@@](C)(OC)[C@@H](C=O)N(C)C; barrier 99 kJ/mol